Loss of propene: 6 computed examples (gas phase, no zero-point energy; products apart, ions in contact; closed-shell steps only; ±0.5 kcal/mol)

barrier, reaction energy in kcal/mol
C#CN(C[SiH2]C)C(C)C → C=C=NC[SiH2]C.C=CC: 48, +6
CC(C)C(C)C#N → C=CC.CC=C=N: 72, +53
CC(C#N)CO → C=CC.N#CO: 82, +33
COCC(C)C#N → C=CC.COC#N: 80, +33
CCCOS(=O)(=O)[O-] → C=CC.O=S(=O)([O-])O: 49, +9
CCCC(C#N)[Si](C)(C)C → C=CC.C[Si](C)(C)C=C=N: 68, +45